Calculated reaction path (gas phase, no zero-point energy; from a machine-learned potential, ±2 kJ/mol)

CC(C)OCC(O)[SiH3] → CC(C)OCC[SiH2]O

22
reactant, positions in Å
C -0.143 -2.394 0.479
C -0.857 -1.062 0.436
C -2.353 -1.225 0.241
O -0.290 -0.330 -0.650
C -0.411 1.071 -0.524
C 0.775 1.663 0.232
O 0.631 3.089 0.315
Si 2.448 1.192 -0.519
H -0.295 -2.921 -0.462
H -0.533 -3.011 1.289
H 0.926 -2.253 0.626
H -0.669 -0.518 1.369
H -2.849 -0.260 0.143
H -2.544 -1.805 -0.662
H -2.794 -1.745 1.091
H -1.342 1.357 -0.027
H -0.438 1.481 -1.537
H 0.741 1.318 1.268
H 0.738 3.453 -0.567
H 3.499 1.964 0.172
H 2.751 -0.247 -0.418
H 2.418 1.601 -1.942

22
transition state, 241 kJ/mol above the reactant
C -0.676 -2.515 1.059
C -1.072 -1.130 0.603
C -2.557 -1.017 0.312
O -0.319 -0.867 -0.584
C -0.065 0.497 -0.833
C 1.150 0.941 -0.092
O 1.409 3.126 0.144
Si 2.511 1.984 -0.716
H -0.889 -3.235 0.270
H -1.232 -2.800 1.950
H 0.389 -2.555 1.280
H -0.793 -0.398 1.371
H -2.820 -0.027 -0.058
H -2.839 -1.752 -0.440
H -3.136 -1.202 1.216
H -0.902 1.142 -0.532
H 0.073 0.607 -1.907
H 1.210 0.532 0.917
H 0.816 3.617 -0.433
H 3.686 2.312 0.112
H 3.078 0.588 -1.221
H 2.384 2.572 -2.071

22
product, -195 kJ/mol relative to the reactant
C -0.699 -2.650 0.896
C -0.915 -1.205 0.502
C -2.388 -0.884 0.318
O -0.204 -1.000 -0.715
C 0.207 0.339 -0.921
C 1.500 0.677 -0.192
O 1.054 3.513 0.197
Si 2.095 2.421 -0.460
H -1.059 -3.303 0.103
H -1.240 -2.884 1.812
H 0.360 -2.847 1.051
H -0.495 -0.554 1.277
H -2.532 0.141 -0.023
H -2.821 -1.557 -0.421
H -2.926 -1.005 1.258
H -0.590 1.029 -0.622
H 0.346 0.444 -1.997
H 1.379 0.531 0.884
H 0.424 3.938 -0.382
H 3.390 2.602 0.215
H 2.282 -0.014 -0.518
H 2.242 2.686 -1.909

Bond lengths, start to saddle to product (Å; atoms in order): C6–O7 1.43, 2.21, 2.90; Si8–H21 1.47, 1.59, 2.44; C6–H21 2.82, 2.26, 1.09; O7–Si8 2.76, 1.80, 1.65


CCC(O/C=N/F)C1(C)CC1 → C/C=C\C1(C)CC1.O=CNF

25
reactant, positions in Å
C 1.259 2.042 -0.106
C 1.447 0.543 -0.303
C 0.153 -0.272 -0.400
O -0.919 0.505 -1.005
C -0.845 0.714 -2.308
N 0.128 0.281 -3.019
F -0.143 0.671 -4.351
C -0.388 -0.772 0.911
C -0.640 0.238 2.002
C -1.315 -1.948 0.815
C 0.093 -2.137 1.316
H 2.230 2.524 0.004
H 0.663 2.274 0.773
H 0.769 2.491 -0.969
H 2.028 0.379 -1.209
H 2.022 0.124 0.525
H 0.323 -1.132 -1.051
H -1.671 1.275 -2.725
H -1.305 1.027 1.655
H -1.108 -0.250 2.856
H 0.288 0.692 2.348
H -2.121 -2.009 1.531
H -1.551 -2.324 -0.170
H 0.793 -2.647 0.670
H 0.233 -2.320 2.372

25
transition state, 193 kJ/mol above the reactant
C 1.672 1.571 0.052
C 1.483 0.205 -0.578
C 0.513 -0.731 -0.164
O -1.056 -0.530 -1.731
C -0.842 0.505 -2.397
N 0.347 0.658 -2.978
F 0.423 2.000 -3.453
C -0.457 -0.685 0.928
C -0.926 0.619 1.518
C -1.418 -1.843 0.967
C -0.254 -1.858 1.897
H 2.419 2.124 -0.514
H 2.013 1.508 1.085
H 0.754 2.152 0.030
H 1.105 0.429 -1.746
H 2.408 -0.292 -0.869
H 0.650 -1.727 -0.566
H -1.559 1.331 -2.469
H -1.403 1.236 0.755
H -1.667 0.415 2.290
H -0.118 1.186 1.973
H -2.395 -1.629 1.375
H -1.412 -2.510 0.120
H 0.553 -2.547 1.698
H -0.412 -1.626 2.939

25
product, 45 kJ/mol relative to the reactant
C 2.150 1.591 -0.266
C 1.997 0.104 -0.382
C 1.095 -0.730 0.158
O -1.902 -1.384 -2.522
C -1.842 -0.183 -2.457
N -0.631 0.486 -2.393
F -0.815 1.797 -1.927
C -0.076 -0.502 1.036
C -0.438 0.879 1.523
C -1.237 -1.445 0.779
C -0.375 -1.640 1.986
H 1.967 2.068 -1.230
H 3.176 1.830 0.013
H 1.486 2.041 0.461
H 0.076 0.063 -1.791
H 2.744 -0.370 -1.009
H 1.223 -1.779 -0.095
H -2.701 0.498 -2.518
H -0.641 1.559 0.696
H -1.338 0.822 2.134
H 0.353 1.306 2.139
H -2.229 -1.044 0.922
H -1.146 -2.147 -0.037
H 0.304 -2.481 1.993
H -0.779 -1.374 2.952

Bond lengths, start to saddle to product (Å; atoms in order): C2–H15 1.09, 1.25, 2.38; C3–O4 1.46, 2.23, 4.07; N6–H15 2.63, 1.46, 1.02


N[C@@H](Cl)[C@H](O)OCO → Cl.N/C=C(/O)OCO (loss of hydrogen chloride)

16
reactant, positions in Å
N 0.676 0.898 1.407
C 1.034 0.792 0.062
Cl 2.134 -0.673 -0.352
C -0.218 0.723 -0.823
O -0.729 2.006 -0.956
O -1.221 -0.080 -0.254
C -1.120 -1.477 -0.422
O -0.449 -2.105 0.627
H 1.455 1.021 2.031
H 0.072 0.143 1.704
H 1.657 1.620 -0.256
H 0.043 0.371 -1.821
H -0.945 2.313 -0.069
H -0.648 -1.694 -1.384
H -2.140 -1.846 -0.403
H 0.497 -2.051 0.450

16
transition state, 124 kJ/mol above the reactant
N 0.802 0.691 1.643
C 0.651 1.334 0.505
Cl 1.870 -1.101 -1.434
C -0.183 0.835 -0.509
O -0.460 1.639 -1.596
O -1.255 0.081 -0.060
C -1.188 -1.330 -0.268
O -0.268 -1.918 0.592
H 1.599 0.861 2.228
H 0.259 -0.155 1.786
H 1.327 2.147 0.278
H 0.815 0.029 -0.951
H -1.328 2.030 -1.456
H -0.940 -1.535 -1.309
H -2.180 -1.685 -0.013
H 0.575 -1.962 0.105

16
product, 73 kJ/mol relative to the reactant
N 0.709 0.893 1.884
C 0.587 1.324 0.559
Cl 2.251 -1.041 -1.438
C -0.390 0.923 -0.261
O -0.468 1.348 -1.560
O -1.387 0.092 0.156
C -1.298 -1.245 -0.337
O -0.369 -1.996 0.371
H 1.665 0.769 2.174
H 0.171 0.058 2.063
H 1.267 2.092 0.223
H 1.593 -0.050 -0.928
H -1.372 1.636 -1.724
H -1.065 -1.220 -1.403
H -2.279 -1.670 -0.157
H 0.481 -1.951 -0.078

Changing bonds at start, saddle and product (Å; atoms numbered as listed): C2–Cl3 1.88, 3.34, 3.52; C4–H12 1.09, 1.36, 2.31; Cl3–H12 2.76, 1.62, 1.29